Isomers by computed energy, kcal/mol (electronic energies, gas phase; best shapes found; ±0.5 kcal/mol)

O[C@@H]1CC[C@H](c2ccc(F)cc2)C1  0.0
CC(CCC=O)c1ccc(F)cc1  6.7
CCC(CC=O)c1ccc(F)cc1  6.9

CC(=O)C(=O)CP  0.0
CC1(O)PCC1=O  3.3
C=C(O)C(=O)CP  4.8
C=C(OP)C(C)=O  7.8
C=C(O)/C(O)=C/P  16.3
O=C1CC1(O)CP  40.7